Calculated relative energies of isomers, kcal/mol (electronic energies, gas phase; best shapes found; ±0.7 kcal/mol)

| isomer | energy |
|---|---|
| O[C@@H]1CC[C@H](F)C1 | 0.0 |
| CC(F)CCC=O | 4.2 |
| CCC(F)CC=O | 6.9 |

| isomer | energy |
|---|---|
| C/C=C(\F)CNC(C)=O | 0.0 |
| CC1=NC[C@@H](F)[C@@H](C)O1 | 1.8 |
| C=CC(F)CNC(C)=O | 2.1 |
| C=CC(F)C/N=C(/C)O | 16.6 |
| C=C1NC[C@@H](F)[C@@H](C)O1 | 17.6 |

| isomer | energy |
|---|---|
| CCC1(C(C)=O)BNCC1 | 0.0 |
| CC(=O)CCC1BNCC1 | 3.5 |
| C[C@@]1(O)CC[C@]12BNCC2 | 16.2 |
| CC1(O)CCC12[BH-]1[NH2+]CC12 | 65.0 |

| isomer | energy |
|---|---|
| NS[C@@]12CCC[C@H]1SCC2 | 0.0 |
| C=C1SCCC1(CC)SN | 4.5 |
| C=CC(CC)(SN)C(C)=S | 26.0 |
| C=CC(CC)(SN)C(=C)S | 27.9 |

| isomer | energy |
|---|---|
| CC1=C(C)[SiH2]CC(N=C=O)C1 | 0.0 |
| C=C(C)C1(C)[SiH2]CC=NC1=O | 16.9 |
| C=C(C)C(=C)[SiH2]CCN=C=O | 22.4 |
| CC1(C)[Si@@H]2CC=NC(=O)[C@@]21C | 26.9 |
| C=C(C)[C@@]1(C)[SiH2][C@@H]2CN=C1O2 | 64.3 |

| isomer | energy |
|---|---|
| CN1CCC(=N)N2NC12 | 0.0 |
| CN(/C=[NH+]\[NH-])CCC#N | 7.4 |
| CN1CCC2=NC1NN2 | 28.1 |